Calculated reaction path (electronic energies, gas phase; from a machine-learned potential, ±3 kJ/mol)

C[C+]1CCC(C(F)F)C1 → C[C@H]1CC[C@H]([C+](F)F)C1 ([1,4] hydrogen shift)

Start (Å)
C -0.55 -1.51 -0.18
C 0.04 -0.84 1.07
C -0.15 0.59 0.89
C -0.00 1.58 1.94
C -0.55 0.88 -0.49
C -0.42 -0.44 -1.27
C 0.92 -0.51 -1.99
F 0.96 -1.64 -2.72
F 1.02 0.55 -2.82
H -1.60 -1.75 -0.01
H -0.04 -2.44 -0.44
H -0.24 -1.22 2.05
H 1.15 -0.89 1.05
H 0.27 2.57 1.57
H 0.65 1.25 2.74
H -1.01 1.67 2.38
H -0.09 1.78 -0.91
H -1.62 1.13 -0.36
H -1.18 -0.52 -2.03
H 1.79 -0.50 -1.33

Saddle point (Å), 97 kJ/mol above the start
C -0.81 -1.57 -0.30
C -0.13 -0.96 0.95
C 0.19 0.46 0.52
C 0.77 1.45 1.48
C -0.91 0.83 -0.47
C -0.71 -0.43 -1.32
C 0.74 -0.25 -1.65
F 1.53 -1.25 -1.78
F 1.12 0.76 -2.35
H -1.86 -1.78 -0.12
H -0.34 -2.49 -0.64
H -0.81 -0.90 1.80
H 0.75 -1.50 1.28
H 1.07 2.37 0.99
H 1.60 1.03 2.04
H -0.02 1.69 2.20
H -0.74 1.76 -0.99
H -1.88 0.84 0.02
H -1.29 -0.55 -2.24
H 1.10 0.24 -0.30

Product (Å), 37 kJ/mol from the start
C -0.41 -1.60 -0.37
C -0.25 -0.97 1.01
C 0.51 0.32 0.73
C 0.55 1.31 1.88
C -0.22 0.91 -0.48
C -0.74 -0.41 -1.29
C 0.03 -0.26 -2.47
F 1.23 -0.61 -2.56
F -0.39 0.34 -3.50
H -1.20 -2.34 -0.44
H 0.52 -2.07 -0.69
H -1.22 -0.74 1.44
H 0.28 -1.63 1.69
H 1.07 2.22 1.61
H 1.07 0.87 2.73
H -0.46 1.57 2.21
H 0.39 1.60 -1.07
H -1.14 1.43 -0.20
H -1.79 -0.27 -1.53
H 1.53 0.07 0.43

Bond lengths, start to saddle to product (Å; atoms in order): C7–H20 1.09, 1.48, 3.28; C3–H20 3.15, 1.24, 1.09